Computed reactant, transition state and product (gas phase, no zero-point energy; ±0.6 kcal/mol)

C/C(=C\O)OCN → C=N.CC(=O)CO

Start (Å)
C -0.770 -1.114 -1.691
C -0.350 -0.226 -0.572
C 0.177 0.992 -0.743
O 0.270 1.528 -2.017
O -0.602 -0.806 0.641
C -0.205 -0.094 1.812
N 1.198 -0.085 2.088
H -1.844 -1.292 -1.641
H -0.270 -2.077 -1.599
H -0.525 -0.667 -2.649
H 0.469 1.645 0.067
H 1.061 2.067 -2.060
H -0.718 -0.606 2.620
H -0.572 0.930 1.748
H 1.540 -1.028 2.215
H 1.724 0.333 1.334

Saddle point (Å), 37.9 kcal/mol above the start
C -0.847 -1.031 -1.466
C -0.715 0.093 -0.474
C 0.296 1.051 -0.647
O 0.955 1.071 -1.877
O -1.368 0.064 0.610
C 0.022 -0.209 2.147
N 1.186 -0.148 1.542
H -1.771 -1.567 -1.269
H -0.007 -1.721 -1.364
H -0.832 -0.656 -2.488
H 0.150 2.014 -0.161
H 1.762 1.576 -1.782
H -0.412 -1.154 2.438
H -0.376 0.691 2.587
H 1.495 -1.067 1.237
H 1.047 0.494 0.518

Product (Å), +2.4 kcal/mol from the start
C -0.819 -0.553 -1.521
C -0.736 0.539 -0.500
C 0.445 1.485 -0.566
O 1.068 1.401 -1.837
O -1.552 0.685 0.385
C -0.032 -1.309 2.323
N 0.868 -1.309 1.424
H -1.686 -1.173 -1.311
H 0.094 -1.144 -1.483
H -0.884 -0.124 -2.519
H 0.079 2.491 -0.354
H 1.891 1.887 -1.802
H 0.010 -1.927 3.221
H -0.894 -0.662 2.192
H 1.613 -1.960 1.668
H 1.120 1.174 0.234

Changing bonds at start, saddle and product (Å; atoms numbered as listed): O5-C6 1.43, 2.09, 3.17; N7-H16 1.01, 1.22, 2.77; C3-H16 2.67, 1.49, 1.09


C=CC(O)(P)CSNN → C=CC(=P)CSNN.O (loss of water)

Start (Å)
C 2.656 -1.536 -0.790
C 1.398 -1.296 -1.160
C 0.340 -0.653 -0.301
O -0.776 -0.450 -1.141
P -0.002 -1.852 1.117
C 0.863 0.680 0.252
S -0.209 1.497 1.449
N -1.320 2.264 0.400
N -2.489 1.469 0.148
H 3.348 -2.015 -1.465
H 3.026 -1.276 0.193
H 1.047 -1.583 -2.143
H -1.467 0.009 -0.635
H -1.326 -1.438 1.384
H -0.389 -2.912 0.271
H 1.030 1.374 -0.572
H 1.802 0.526 0.782
H -1.557 3.154 0.824
H -3.117 1.475 0.945
H -2.963 1.884 -0.644

Saddle point (Å), 48.1 kcal/mol above the start
C 2.632 -1.837 -0.828
C 1.542 -1.104 -1.053
C 0.559 -0.703 0.005
O -0.824 -0.883 -0.696
P 0.349 -1.959 1.372
C 0.780 0.773 0.326
S -0.447 1.598 1.356
N -1.480 2.182 0.116
N -2.503 1.223 -0.203
H 3.324 -2.051 -1.630
H 2.842 -2.233 0.156
H 1.337 -0.716 -2.044
H -1.469 -0.150 -0.465
H -0.324 -1.043 2.221
H -0.970 -1.728 0.062
H 0.857 1.375 -0.582
H 1.727 0.840 0.859
H -1.883 3.048 0.456
H -3.194 1.154 0.538
H -2.959 1.537 -1.052

Product (Å), +5.8 kcal/mol from the start
C 2.953 -2.141 -0.558
C 1.814 -1.442 -0.621
C 1.130 -0.862 0.542
O -1.719 -0.829 -1.593
P 1.007 -1.788 1.949
C 0.582 0.514 0.300
S -0.820 0.948 1.363
N -1.416 2.244 0.422
N -2.466 1.846 -0.468
H 3.396 -2.560 -1.450
H 3.465 -2.290 0.382
H 1.343 -1.261 -1.583
H -2.037 0.003 -1.213
H 0.373 -0.807 2.755
H -1.717 -1.437 -0.852
H 0.212 0.572 -0.723
H 1.369 1.259 0.427
H -1.710 2.980 1.052
H -3.365 1.847 0.002
H -2.496 2.527 -1.216

Bond lengths, start to saddle to product (Å; atoms in order): C3-O4 1.41, 1.56, 3.56; P5-H15 1.41, 1.87, 3.92; O4-H15 2.86, 1.14, 0.96


CC1(C)CC1C(N)=O → CC1(C)CC1C(=N)O ([1,3] hydrogen shift)

Start (Å)
C -0.236 1.450 1.492
C 0.359 0.390 0.599
C 1.449 0.886 -0.314
C 0.432 -0.998 1.137
C -0.624 -0.668 0.109
C -0.483 -1.262 -1.247
N -1.620 -1.236 -1.996
O 0.554 -1.739 -1.674
H -0.675 2.254 0.901
H -1.011 1.036 2.138
H 0.536 1.884 2.129
H 2.274 1.276 0.282
H 1.824 0.093 -0.955
H 1.081 1.697 -0.946
H 1.228 -1.630 0.768
H 0.102 -1.182 2.148
H -1.641 -0.549 0.461
H -1.587 -1.616 -2.924
H -2.467 -0.826 -1.658

Saddle point (Å), 45.2 kcal/mol above the start
C -0.173 1.455 1.555
C 0.335 0.398 0.606
C 1.385 0.882 -0.360
C 0.390 -1.003 1.108
C -0.717 -0.608 0.151
C -0.704 -1.159 -1.204
N -1.692 -1.258 -2.054
O 0.337 -1.659 -1.782
H -0.615 2.287 1.006
H -0.925 1.053 2.233
H 0.649 1.847 2.155
H 2.241 1.264 0.196
H 1.722 0.086 -1.019
H 0.994 1.694 -0.974
H 1.143 -1.655 0.689
H 0.104 -1.201 2.131
H -1.706 -0.463 0.562
H -0.636 -1.766 -2.659
H -2.630 -0.931 -1.885

Product (Å), +12.8 kcal/mol from the start
C -0.198 1.431 1.542
C 0.294 0.388 0.570
C 1.310 0.899 -0.419
C 0.385 -1.019 1.062
C -0.748 -0.633 0.135
C -0.828 -1.153 -1.245
N -1.830 -1.106 -2.025
O 0.306 -1.743 -1.684
H -0.652 2.271 1.012
H -0.939 1.018 2.225
H 0.632 1.817 2.136
H 2.161 1.324 0.115
H 1.672 0.110 -1.071
H 0.876 1.686 -1.038
H 1.147 -1.652 0.635
H 0.127 -1.224 2.091
H -1.721 -0.500 0.584
H 0.116 -2.015 -2.590
H -2.611 -0.640 -1.580

Changing bonds at start, saddle and product (Å; atoms numbered as listed): N7-H18 1.00, 1.32, 2.22; O8-H18 2.48, 1.31, 0.97